[3,3] sigmatropic shift, calculated reaction energy (gas phase, electronic energies; closed-shell steps only)

reaction energy in kcal/mol
- C=CC(Cl)(C=C)CC#N → C=C=NC/C=C(\Cl)C=C: +25.0 ± 0.6
- CC(C)/C(=C\N)OC1C=CC1 → CC(C)C(=O)[C@H](N)[C@H]1C=CC1: -19.3 ± 0.8
- COS(=O)(=O)OCc1ccco1 → C=C1OC=CC1OS(=O)(=O)OC: +15.4 ± 0.8
- C=C(O)C(Br)=C=COC=O → C#CC(Br)(OC=O)C(=C)O: +8.5 ± 0.7
- COS(=O)(=O)OCc1ccncc1 → C=C1C=CN=CC1OS(=O)(=O)OC: +31.3 ± 0.9
- C=CC1(Cl)N=C1N=S → ClC1=CCSN=C=N1: -40.9 ± 2.1
- C#CC1(Cl)COC1=C=O → ClC1=C=COC#COC1: +37.5 ± 0.7
- CC1(N=O)NC=NC1=O → CC1=NOC(N=C=O)N1: -21.4 ± 0.6
- COS(=O)(=O)OCC#N → C=C=NOS(=O)(=O)OC: +56.0 ± 0.6
- CC#CCOS(=O)(=O)OC → C=C=C(C)OS(=O)(=O)OC: +3.8 ± 0.7